Easiest reactions found, calculated (electronic energies, gas phase; products apart; machine-learned potential, ±0.7 kcal/mol)

{
  "reactant": "CCO/C(C)=C(\\CC)SC",
  "reactions_kcal_mol": [
    {
      "product": "C=C.CCC(SC)C(C)=O",
      "barrier": 46.1,
      "reaction_energy": 5.6,
      "type": "loss of ethylene"
    }
  ]
}